Lowest calculated barriers found (gas phase, electronic energies; relative to the pair in contact; products in contact; closed-shell steps only)

C=[N+]([O-])[O-].COC(=O)CCN

| product | barrier (kcal/mol) | reaction energy (kcal/mol) | kind |
|---|---|---|---|
| C=[N+]([O-])OC/C=C(\[O-])OC.N | 68.8 ± 0.8 | +23.6 ± 0.8 |  |
| COC1(O)CCNC1.O=N[O-] | 73.3 ± 0.8 | -6.2 ± 0.8 |  |
| O=N[O-].[CH2-][O+](C)C(=O)CCN | 84.7 ± 2.1 | +71.5 ± 0.8 | substitution at carbon |
| C=[N+]([O-])OCCN.CO[C-]=O | 102.9 ± 0.8 | +54.5 ± 0.8 | substitution at carbon |

F.N#C/[C-]=C\C=O

| product | barrier (kcal/mol) | reaction energy (kcal/mol) | kind |
|---|---|---|---|
| N#CC(F)/C=C/[O-] | 10.9 ± 0.5 | +0.3 ± 0.5 | addition |
| N#CC(F)/C=C\[O-] | 17.4 ± 0.5 | +0.4 ± 0.5 | addition |

C=[N+]([O-])[O-].O=CC1=CC(=O)C=CC1=O

| product | barrier (kcal/mol) | reaction energy (kcal/mol) | kind |
|---|---|---|---|
| C=[N+]([O-])OC1C(=O)C=CC(=O)/C1=C/[O-] | 3.0 ± 1.0 | -1.9 ± 1.0 | addition |
| C=[N+]([O-])O.O=C=C1C=C([O-])C=CC1=O | 29.3 ± 2.2 | +4.8 ± 1.1 | hydrogen transfer between molecules |